Calculated reactions, lowest barriers found (electronic energies, gas phase; reactants and products apart; closed-shell steps only)

reactant: [N-]=[N+]=N/C=C/CO
product: OCC1C=NN=N1
barrier: 32 ± 1 kcal/mol
reaction energy: -8 ± 1 kcal/mol

reactant: [N-]=[N+]=N/C=C/CO
product: N#N.OCC1C=N1
barrier: 33 ± 2 kcal/mol
reaction energy: -27 ± 1 kcal/mol

reactant: [N-]=[N+]=N/C=C/CO
product: N=NN=C=CCO
barrier: 65 ± 1 kcal/mol
reaction energy: 25 ± 1 kcal/mol

reactant: [N-]=[N+]=N/C=C/CO
product: N=N/N=C\C=C/O
barrier: 76 ± 1 kcal/mol
reaction energy: 1 ± 1 kcal/mol

---

reactant: C/C=C\CC(C)(CN)CS
product: CC[C@@H]1C[C@](C)(CN)CS1
barrier: 64 ± 1 kcal/mol
reaction energy: -19 ± 1 kcal/mol

reactant: C/C=C\CC(C)(CN)CS
product: C=CC=C.CC(CN)CS
barrier: 73 ± 2 kcal/mol
reaction energy: 22 ± 1 kcal/mol

reactant: C/C=C\CC(C)(CN)CS
product: C/C=C\CC(C)CN.C=S
barrier: 79 ± 1 kcal/mol
reaction energy: 29 ± 1 kcal/mol

reactant: C/C=C\CC(C)(CN)CS
product: C/C=C\C/C(C)=C/S.[CH2-][NH3+]
barrier: 86 ± 1 kcal/mol
reaction energy: 88 ± 1 kcal/mol

reactant: C/C=C\CC(C)(CN)CS
product: C/C(=C\S)CN.C/C=C\C
barrier: 100 ± 1 kcal/mol
reaction energy: 22 ± 1 kcal/mol

reactant: C/C=C\CC(C)(CN)CS
product: C/C=C\CC(C)CS.C=N
barrier: 105 ± 1 kcal/mol
reaction energy: 24 ± 1 kcal/mol

---

reactant: O=C=NC[SiH3]
product: O=CN1C[SiH2]1
barrier: 57 ± 1 kcal/mol
reaction energy: 12 ± 1 kcal/mol

reactant: O=C=NC[SiH3]
product: [SiH3]OC1=NC1
barrier: 59 ± 1 kcal/mol
reaction energy: 21 ± 1 kcal/mol

reactant: O=C=NC[SiH3]
product: O=C1CN1[SiH3]
barrier: 60 ± 1 kcal/mol
reaction energy: 17 ± 1 kcal/mol

reactant: O=C=NC[SiH3]
product: C[SiH2]N=C=O
barrier: 67 ± 1 kcal/mol
reaction energy: -44 ± 1 kcal/mol

reactant: O=C=NC[SiH3]
product: C=[SiH2].N#CO
barrier: 74 ± 1 kcal/mol
reaction energy: 57 ± 1 kcal/mol

reactant: O=C=NC[SiH3]
product: O=C/N=C/[SiH3]
barrier: 88 ± 1 kcal/mol
reaction energy: 21 ± 1 kcal/mol

---

reactant: C=CCN=C=O.CN(C)C
product: C=CC/N=C(/O)CN(C)C
barrier: 79 ± 1 kcal/mol
reaction energy: -4 ± 1 kcal/mol

reactant: C=CCN=C=O.CN(C)C
product: C=CCNC(=O)CN(C)C
barrier: 89 ± 1 kcal/mol
reaction energy: -21 ± 1 kcal/mol

---

reactant: CS(=O)(=O)CN=C=O.S
product: C.O=C=NCS(=O)(=O)S
barrier: 76 ± 2 kcal/mol
reaction energy: 1 ± 1 kcal/mol

reactant: CS(=O)(=O)CN=C=O.S
product: CS(=O)CN=C=O.OS
barrier: 79 ± 1 kcal/mol
reaction energy: 27 ± 1 kcal/mol

---

reactant: C=C/N=C(/NO)C(C)C
product: C/C=N\C(NO)=C(C)C
barrier: 43 ± 1 kcal/mol
reaction energy: 7 ± 1 kcal/mol

---

reactant: C#CCCN=C=O.C=CC=C
product: O=C=NCCC1=CCC=CC1
barrier: 25 ± 1 kcal/mol
reaction energy: -59 ± 1 kcal/mol

reactant: C#CCCN=C=O.C=CC=C
product: C#CCCN1CC=CCC1=O
barrier: 40 ± 1 kcal/mol
reaction energy: -33 ± 1 kcal/mol

reactant: C#CCCN=C=O.C=CC=C
product: C=C=CCC(=C)CCN=C=O
barrier: 43 ± 1 kcal/mol
reaction energy: -23 ± 1 kcal/mol

---

reactant: C1=CCC=C1.O=C=NCO
product: O=C(/N=C\O)C1CC=CC1
barrier: 32 ± 1 kcal/mol
reaction energy: -25 ± 1 kcal/mol

reactant: C1=CCC=C1.O=C=NCO
product: O=C1[C@@H]2C=C[C@@H](C2)N1CO
barrier: 33 ± 1 kcal/mol
reaction energy: -17 ± 1 kcal/mol

reactant: C1=CCC=C1.O=C=NCO
product: OC/N=C1\O[C@@H]2C=C[C@H]1C2
barrier: 35 ± 1 kcal/mol
reaction energy: 1 ± 1 kcal/mol

reactant: C1=CCC=C1.O=C=NCO
product: O=C(/N=C\O)C1C=CCC1
barrier: 35 ± 1 kcal/mol
reaction energy: -26 ± 1 kcal/mol

reactant: C1=CCC=C1.O=C=NCO
product: OC/N=C(\O)C1C=CC=C1
barrier: 43 ± 1 kcal/mol
reaction energy: -5 ± 1 kcal/mol

reactant: C1=CCC=C1.O=C=NCO
product: C=NC(=O)[C@@H]1CC=C[C@@H]1O
barrier: 43 ± 1 kcal/mol
reaction energy: -7 ± 1 kcal/mol